Computed reactions and barriers (gas phase, electronic energies; reactants and products apart; closed-shell steps only; from a machine-learned potential)

CNC(O)[N:2]=O.O[C@H]1[C@H]([SH:1])N1O → CNC(O)[NH+:2]([O-])[S:1]C1C(O)N1O (addition): broken S1-H3; formed S1-N2, H3-N2; barrier 17.6 ± 0.8 kcal/mol, reaction energy -7.0 ± 0.9 kcal/mol

CC[C:2]1([O:3][CH3:4])SNCCC1=[CH2:1] → CC[C:2]1=C([CH3:1])CCNS1.[O:3]=[CH2:4] (loss of formaldehyde): broken C2-O3, C4-H5; formed C1-H5; barrier 47.5 ± 0.8 kcal/mol, reaction energy 7.0 ± 0.8 kcal/mol

CC[C:4]1(OC)C(=[CH2:1])CC[NH:2][S:3]1 → CC/[C:4](OC)=C(/CC[N:2]=[S:3])[CH3:1] (rearrangement): broken N2-H5, S3-C4; formed C1-H5; barrier 47.6 ± 0.8 kcal/mol, reaction energy 27.9 ± 2.1 kcal/mol

CC[C:4]1(OC)C(=[CH2:1])CC[NH:2][S:3]1 → CC/[C:4](OC)=C(\CC[N:2]=[S:3])[CH3:1] (rearrangement): broken N2-H5, S3-C4; formed C1-H5; barrier 50.8 ± 0.8 kcal/mol, reaction energy 29.1 ± 2.1 kcal/mol

COC1([CH2:3]C)SNCC[C:2]1=[CH2:1] → CO[C@@]12SNCC[C@:2]1([CH3:1])[C@@H:3]2C (rearrangement): broken C3-H4; formed C1-H4, C2-C3; barrier 81.9 ± 2.1 kcal/mol, reaction energy 10.3 ± 0.8 kcal/mol

C=C1C(CC)(OC)S[NH:3][CH2:2][CH2:1]1 → C=C(C(CC)(OC)S[N:3]=[CH2:2])[CH3:1] (rearrangement): broken C1-C2, N3-H4; formed C1-H4; barrier 106.5 ± 0.8 kcal/mol, reaction energy 14.8 ± 0.8 kcal/mol

C=C1C[C:1]([CH3:2])=[C:3]1C → C=C1C[C@@H:1]2[CH2:2][C@:3]12C (rearrangement): broken C2-H4; formed C1-H4, C2-C3; barrier 69.9 ± 0.3 kcal/mol, reaction energy 11.3 ± 0.3 kcal/mol

C[C:3]1=C([CH3:4])[C:2](=[CH2:1])C1 → C[C@@:3]12C[C@@:2]1([CH3:1])C2=[CH2:4] (rearrangement): broken C4-H5; formed C1-H5, C2-C3; barrier 79.6 ± 0.3 kcal/mol, reaction energy 25.8 ± 0.3 kcal/mol

CC1=[C:4](C)[C:2](=[CH2:1])[CH2:3]1 → CC1=[CH:3][C@H:2]2[CH2:1][C@@:4]12C (rearrangement): broken C3-H5; formed C1-C4, C2-H5; barrier 83.0 ± 2.0 kcal/mol, reaction energy 21.6 ± 0.3 kcal/mol

CC1=C(C)[CH2:2]C1=[CH2:1] → CC1=C(C)[CH:2]=C1[CH3:1] ([1,3] hydrogen shift): broken C2-H3; formed C1-H3; barrier 86.3 ± 0.3 kcal/mol, reaction energy 33.4 ± 0.3 kcal/mol

CC[CH:3]([CH2:2][BH2:1])[F:4] → CC[CH:3]=[CH2:2].[BH2:1][F:4] (fragmentation): broken B1-C2, C3-F4; formed B1-F4; barrier 11.7 ± 0.4 kcal/mol, reaction energy -15.8 ± 0.4 kcal/mol

FC(C[CH3:3])[CH2:2][BH2:1] → FC(C[CH2:3][BH2:1])[CH3:2] (rearrangement): broken B1-C2, C3-H4; formed B1-C3, C2-H4; barrier 47.8 ± 0.5 kcal/mol, reaction energy -1.8 ± 0.4 kcal/mol

B[CH2:1][CH:2](CC)[F:3] → B/[CH:1]=[CH:2]/CC.[FH:3] (loss of hydrogen fluoride): broken C1-H4, C2-F3; formed F3-H4; barrier 48.5 ± 0.4 kcal/mol, reaction energy 10.2 ± 0.4 kcal/mol

C[C:3](CCl)=[S:4].O/[N:1]=C(\C=S)[OH:2] → C[C:3](CCl)([N:1](O)C(C=S)=[O:2])[SH:4] (addition): broken O2-H5; formed N1-C3, H5-S4; barrier 5.3 ± 0.8 kcal/mol, reaction energy -19.5 ± 0.8 kcal/mol

ClCC([CH3:3])=[S:4].O/N=C(/O)[CH:1]=[S:2] → O/N=C(/O)[CH2:1][S:2][S:4]C(CCl)=[CH2:3] (addition): broken C3-H5; formed C1-H5, S2-S4; barrier 12.3 ± 0.8 kcal/mol, reaction energy -25.9 ± 0.8 kcal/mol

C[C:3](CCl)=[S:4].O/C(=[N:1]/O)[CH:2]=S → C[C:3](CCl)([N:1](O)C(O)=[C:2]=S)[SH:4] (addition): broken C2-H5; formed N1-C3, H5-S4; barrier 39.1 ± 0.8 kcal/mol, reaction energy 8.0 ± 0.8 kcal/mol

C=C1CCC([NH2:1])=[N:2]1 → C=C1CCC(=[NH:1])[NH:2]1 ([1,3] hydrogen shift): broken N1-H3; formed N2-H3; barrier 51.4 ± 0.5 kcal/mol, reaction energy 0.9 ± 0.5 kcal/mol

NC1=NC(=[CH2:1])C[CH2:2]1 → NC1=[CH:2]CC([CH3:1])=N1 ([1,5] hydrogen shift): broken C2-H3; formed C1-H3; barrier 76.6 ± 0.5 kcal/mol, reaction energy 3.6 ± 0.5 kcal/mol

C=C1C[CH2:1]C(N)=[N:2]1 → C=C1C[CH:1]=C(N)[NH:2]1 (rearrangement): broken C1-H3; formed N2-H3; barrier 89.1 ± 0.5 kcal/mol, reaction energy 13.5 ± 0.5 kcal/mol

C=C1C[CH2:1][C:2]([NH2:3])=N1 → C=C(C[CH3:1])N=[C:2]=[NH:3] (rearrangement): broken C1-C2, N3-H4; formed C1-H4; barrier 94.5 ± 0.5 kcal/mol, reaction energy 20.4 ± 0.5 kcal/mol

CC#CC[SH+:1]C[O:2]C → CC#CC[S:1]C[OH+:2]C ([1,3] hydrogen shift): broken S1-H3; formed H3-O2; barrier 22.6 ± 0.6 kcal/mol, reaction energy -4.4 ± 0.6 kcal/mol

CC(=[CH2:1])[C:2](C)(C)[SiH2:3][OH:4] → CC([CH3:1])=[C:2](C)C.[SiH2:3]=[O:4] (fragmentation): broken C2-Si3, O4-H5; formed C1-H5; barrier 35.6 ± 0.6 kcal/mol, reaction energy 43.2 ± 0.6 kcal/mol

CC(=[CH2:1])[C:2](C)(C)[SiH2:3]O → CC([CH2:1][SiH2:3]O)=[C:2](C)C ([1,3] shift of a group): broken C2-Si3; formed C1-Si3; barrier 42.6 ± 0.6 kcal/mol, reaction energy -3.1 ± 0.6 kcal/mol

C=C(C)[C:1](C)(C)[SiH2:2][OH:3] → C=C(C)[CH:1](C)C.[SiH2:2]=[O:3] (fragmentation): broken C1-Si2, O3-H4; formed C1-H4; barrier 69.6 ± 0.6 kcal/mol, reaction energy 43.8 ± 0.6 kcal/mol

C=C([CH3:1])[C:2](C)(C)[SiH2:3]O → C=C([CH2:1][SiH2:3]O)[CH:2](C)C (rearrangement): broken C1-H4, C2-Si3; formed C1-Si3, C2-H4; barrier 103.1 ± 0.6 kcal/mol, reaction energy -2.1 ± 0.6 kcal/mol

C[C@@H](F)[C@@:1](C)([OH:2])[O:3]N → CC(F)[C:1](C)=[O:2].N[OH:3] (fragmentation): broken C1-O3, O2-H4; formed O3-H4; barrier 59.3 ± 0.6 kcal/mol, reaction energy 13.7 ± 0.6 kcal/mol

C[C@H:1]([F:2])[C@:3](C)(O)[O:4]N → C[C@H:1]([C@@:3](C)(O)[F:2])[O:4]N (rearrangement): broken C1-F2, C3-O4; formed C1-O4, F2-C3; barrier 69.5 ± 0.6 kcal/mol, reaction energy -2.0 ± 0.6 kcal/mol

C[C@@H](F)[C@@:1](ON)([CH3:2])[OH:3] → CC(F)[C:1](ON)=[O:3].[CH4:2] (loss of methane): broken C1-C2, O3-H4; formed C2-H4; barrier 83.2 ± 0.6 kcal/mol, reaction energy 3.5 ± 0.6 kcal/mol

BCOC(C)C(=[CH2:1])[S:2][NH:3][NH2:4] → BCOC(C)C([CH3:1])=[S:2].[NH:3]=[NH:4] (fragmentation): broken S2-N3, N4-H5; formed C1-H5; barrier 30.5 ± 0.7 kcal/mol, reaction energy 11.4 ± 0.7 kcal/mol

C[C:1]#C/C=[CH:2]\O.C[c:3]1occ(S)[cH:4]1 → C[C:1]1=C=C[C@@H:2](O)[C@@:3]2(C)OC=C(S)[C@@H:4]12 ([4+2] cycloaddition): formed C1-C4, C2-C3; barrier 42.8 ± 0.9 kcal/mol, reaction energy 0.5 ± 0.9 kcal/mol

C/[C:1]([BH:2]N)=[CH:3]/[NH2:4] → C[C:1]#[CH:3].N[BH:2][NH2:4] (fragmentation): broken C1-B2, C3-N4; formed B2-N4; barrier 60.1 ± 0.4 kcal/mol, reaction energy 14.6 ± 0.4 kcal/mol

C/[C:1](BN)=C/[NH2:2] → C[CH:1](BN)C=[NH:2] ([1,3] hydrogen shift): broken N2-H3; formed C1-H3; barrier 61.6 ± 0.4 kcal/mol, reaction energy 3.3 ± 0.4 kcal/mol

C/[C:1]([BH:2]N)=[CH:3]/N → C[C@@H:1]1[B:2](N)[C@@H:3]1N (rearrangement): broken B2-H4; formed C1-H4, B2-C3; barrier 79.5 ± 0.5 kcal/mol, reaction energy 27.2 ± 0.4 kcal/mol

N/C=C(/[CH3:1])[BH:2]N → N/C=C1/[CH2:1][B:2]1N.[H:3][H:4] (loss of hydrogen): broken C1-H3, B2-H4; formed C1-B2, H3-H4; barrier 81.8 ± 0.4 kcal/mol, reaction energy 58.2 ± 0.4 kcal/mol

NB/C(=C\[NH2:2])[CH3:1] → NBC(C=[NH:2])=[CH2:1].[H:3][H:4] (loss of hydrogen): broken C1-H3, N2-H4; formed H3-H4; barrier 94.7 ± 0.4 kcal/mol, reaction energy 37.0 ± 0.4 kcal/mol